Isomers by computed energy, kJ/mol (electronic energies, gas phase; best shapes found; from a machine-learned potential, ±2 kJ/mol)

C=C1C/C(=C(/O)Cl)CO1 < C=C=C(Cl)CC(=O)CO < C=C(CO)OCC#CCl
0, 58, 186

C=C(F)CC(C)=N < CC1(F)CC(=N)C1 < CC(=N)[C@@H]1C[C@H]1F < C[C@@]12C[C@]1(F)CN2
0, 6, 35, 122

O=C1CC(S)OCO1 < OC1=CC(S)OCO1 < OCO/C(O)=C\C=S < O[C@@]12C[C@@H](OCO1)S2 < O=C=CC(S)OCO
0, 63, 87, 98, 116

C=C1CC(O)=CCO1 < C=CC1(O)CC(=O)C1 < C[C@@]12C[C@]1(O)C=CO2 < C=C(C)OCC=C=O < C=C=C/C(O)=C\CO
0, 20, 40, 43, 101

CC1=NC(C)OC1=N < C/C(C#N)=N/C(C)O < C=C(C#N)NC(C)O < CC(=C=N)/N=C(\C)O < CC(=C=N)/N=C(/C)O
0, 64, 79, 125, 126

OC1CO/C(=N\Cl)CN1 < CO/C(C/N=C\O)=N\Cl < NC/C(=N/Cl)OCC=O
0, 29, 50